Calculated reactions, lowest barriers found (electronic energies, gas phase; reactants and products apart; machine-learned potential)

reaction, reaction energy, barrier (kcal/mol)
O[C@H]1C=C2[C@H](COCN2S)N1 >> NC1COCN(S)/C1=C/C=O  +4.1 ± 0.8  43.4 ± 0.8
O[C@H]1C=C2[C@H](COCN2S)N1 >> O.SN1COCC2N=CC=C21  +5.8 ± 0.8  44.0 ± 0.8
C#C/C(=C\N)[SiH](CC)CC[SiH3] >> C=C=C(C=N)[SiH](CC)CC[SiH3]  +4.0 ± 0.8  44.7 ± 0.8
C#C/C(=C\N)[SiH](CC)CC[SiH3] >> CC[SiH]1CC[SiH2]C=C=C1CN  -15.2 ± 0.8  51.1 ± 0.8
C#C/C(=C\N)[SiH](CC)CC[SiH3] >> C=C1/C(=C\N)[Si@H](CC)C[C@H]1[SiH3]  -24.1 ± 0.8  62.3 ± 2.2
C#C/C(=C\N)[SiH](CC)CC[SiH3] >> C=C1CC[SiH](CC[SiH3])/C1=C/N  -23.3 ± 0.8  68.1 ± 2.2
C#C/C(=C\N)[SiH](CC)CC[SiH3] >> C#C/C(CN)=[SiH]/CC[SiH3].C=C  +65.8 ± 0.8  72.8 ± 0.8
C#C/C(=C\N)[SiH](CC)CC[SiH3] >> CC[SiH](CC[SiH3])C1(C=N)C=C1  +28.0 ± 0.8  77.8 ± 2.1
C/C=C(C)/N=C(\C)S >> C/C=C(\C)NC(C)=S  -8.4 ± 0.6  26.0 ± 0.6
OCC1=CC=C=COC1 >> C=C(CO)C1C=C1C=O  +4.0 ± 0.4  31.5 ± 0.4
OCC1=CC=C=COC1 >> C#CC/C=C(\C=O)CO  -14.2 ± 0.4  52.1 ± 0.4
OCC1=CC=C=COC1 >> OCC1C=CC#COC1  +20.1 ± 0.4  54.4 ± 0.4
CC(=N)SN=O.FC1=C(Cl)CO1 >> CC(=S)N[C@]1(F)OC[C@]1(Cl)N=O  -40.0 ± 0.8  16.0 ± 0.9
C#CN=C=C1CSCN1 >> C=C=N[C]C1=NCSC1  +0.9 ± 0.6  45.6 ± 0.7
C#CN=C=C1CSCN1 >> C#C/N=C\C1=NCSC1  -25.4 ± 0.6  46.2 ± 0.6
C#CN=C=C1CSCN1 >> C#CN=C=C(CS)N=C  +11.3 ± 0.6  55.1 ± 0.6
C#CN=C=C1CSCN1 >> C#C.N#CC1=CSCN1  -15.7 ± 0.6  59.9 ± 0.6